Computed barriers and reaction energies (gas phase, electronic energies; products apart; closed-shell steps only; ±0.5 kcal/mol)

reactant: CP[CH2:1][CH2:2][N:3]=C=[C:4]=NN
product: CP[CH:1]=[CH2:2].N/N=[CH:4]\C#[N:3]
bonds: broken C1–H5, C2–N3; formed C4–H5
barrier: 27.1 kcal/mol
reaction energy: -23.8 kcal/mol

* * *

reactant: C[C@]12CN[C@@:1]1([CH3:2])[O:3]2
product: CC1([OH:3])CN[C:1]1=[CH2:2]
bonds: broken C1–O3, C2–H4; formed O3–H4
barrier: 37.2 kcal/mol
reaction energy: -10.3 kcal/mol

reactant: C[C@:1]12CN[C@@:2]1(C)O2
product: C[C:1]1=[O+][C-:2](C)NC1
bonds: broken C1–C2
barrier: 41.6 kcal/mol
reaction energy: +19.5 kcal/mol

reactant: C[C@]12C[NH:1][C@@:2]1(C)[O:3]2
product: CC1([OH:3])C[N:1]=[C:2]1C
bonds: broken N1–H4, C2–O3; formed O3–H4
barrier: 55.4 kcal/mol
reaction energy: -15.0 kcal/mol

reactant: C[C@]12[CH2:1]N[C@@:2]1(C)[O:3]2
product: CC1([OH:3])[CH:1]=[NH+][C-:2]1C
bonds: broken C1–H4, C2–O3; formed O3–H4
barrier: 57.8 kcal/mol
reaction energy: +30.6 kcal/mol

reactant: C[C@@]12NC[C@:2]1([CH3:1])[O:3]2
product: CC1([OH:3])NC[C:2]1=[CH2:1]
bonds: broken C1–H4, C2–O3; formed O3–H4
barrier: 65.2 kcal/mol
reaction energy: -10.5 kcal/mol

reactant: C[C@@]12N[CH2:2][C@:1]1(C)[O:3]2
product: CC1([OH:3])N[CH:2]=[C:1]1C
bonds: broken C1–O3, C2–H4; formed O3–H4
barrier: 71.4 kcal/mol
reaction energy: -9.7 kcal/mol

* * *

reactant: CN1[NH:1][C:2]12CCC[CH2:3]2
product: CN1[N:1]=[C:2]1CCC[CH3:3]
bonds: broken N1–H4, C2–C3; formed C3–H4
barrier: 99.5 kcal/mol
reaction energy: +22.2 kcal/mol

* * *

reactant: C=C(C)[C@@:1](O[C@H](C)N)([SH:2])[O:3]C
product: C=C(C)[C:1](OC(C)N)=[S:2].C[OH:3]
bonds: broken C1–O3, S2–H4; formed O3–H4
barrier: 39.7 kcal/mol
reaction energy: -2.8 kcal/mol

reactant: CO[C@:2](S)(C(C)=[CH2:1])[O:3][C@H:4](C)N
product: CO[C:2](S)=C(C)[CH3:1].C[C:4](N)=[O:3]
bonds: broken C2–O3, C4–H5; formed C1–H5
barrier: 43.8 kcal/mol
reaction energy: -12.5 kcal/mol

reactant: CO[C@@](S)(O[C@H](C)[NH2:3])[C:2](C)=[CH2:1]
product: CO[C@@]1(S)O[C@H](C)[NH:3][C:2]1(C)[CH3:1]
bonds: broken N3–H4; formed C1–H4, C2–N3
barrier: 52.6 kcal/mol
reaction energy: -20.7 kcal/mol